Calculated reactions and barriers (gas phase, electronic energies; products apart; closed-shell steps only)

CN(C=[CH2:1])[CH3:2] → C/[N+](=C\[CH3:1])[CH2-:2] ([1,4] hydrogen shift): broken C2–H3; formed C1–H3; reaction energy 32 ± 1 kcal/mol; activation energy 80 ± 1 kcal/mol

C=C[N:1](C)[CH3:2] → C=C[NH+:1](C)[CH2-:2] ([1,2] hydrogen shift): broken C2–H3; formed N1–H3; reaction energy 65 ± 1 kcal/mol; activation energy 85 ± 1 kcal/mol

C=[CH:1][N:2](C)[CH3:3] → C=[CH2:1].C[N:2]=[CH2:3] (loss of ethylene): broken C1–N2, C3–H4; formed C1–H4; reaction energy 21 ± 1 kcal/mol; activation energy 99 ± 2 kcal/mol

C[N:3](C)[CH:2]=[CH2:1] → C[NH:3]C.[CH:1]#[CH:2] (loss of acetylene): broken C1–H4, C2–N3; formed N3–H4; reaction energy 40 ± 1 kcal/mol; activation energy 113 ± 1 kcal/mol


N[C:3](NO)([CH2:2]C(O)=[CH2:1])[OH:4] → N[C:3](NO)=[O:4].OC([CH3:1])=[CH2:2] (fragmentation): broken C2–C3, O4–H5; formed C1–H5; reaction energy -6 ± 1 kcal/mol; activation energy 39 ± 1 kcal/mol

C=C(O)C[C:1](NO)([NH2:2])[OH:3] → C=C(O)C[C:1](NO)=[O:3].[NH3:2] (loss of ammonia): broken C1–N2, O3–H4; formed N2–H4; reaction energy -2 ± 1 kcal/mol; activation energy 41 ± 1 kcal/mol

C=C(O)C[C:1](N)([OH:2])[NH:3]O → C=C(O)C/[C:1](N)=[N:3]\O.[OH2:2] (loss of water): broken C1–O2, N3–H4; formed O2–H4; reaction energy 1 ± 1 kcal/mol; activation energy 56 ± 1 kcal/mol

NC(O)(C[C:2](O)=[CH2:1])[NH:3]O → N[C@@]1(O)C[C@@:2](O)([CH3:1])[N:3]1O (rearrangement): broken N3–H4; formed C1–H4, C2–N3; reaction energy -2 ± 1 kcal/mol; activation energy 57 ± 1 kcal/mol

C=C(O)C[C:1](NO)([NH2:2])[OH:3] → C=C(O)C[C:1](NO)=[NH:2].[OH2:3] (loss of water): broken C1–O3, N2–H4; formed O3–H4; reaction energy 9 ± 1 kcal/mol; activation energy 60 ± 1 kcal/mol

C=C(O)C[C:1](N)(O)[NH:2][OH:3] → C=C(O)C[CH:1](N)O.[NH:2]=[O:3] (fragmentation): broken C1–N2, O3–H4; formed C1–H4; reaction energy 34 ± 2 kcal/mol; activation energy 104 ± 1 kcal/mol


COC1=C(Cl)C(C)[NH:1][CH2:2][CH2:3]1 → CO/C(=C(\Cl)C(C)[NH2:1])[CH:3]=[CH2:2] (rearrangement): broken N1–C2, C3–H4; formed N1–H4; reaction energy 14 ± 1 kcal/mol; activation energy 65 ± 1 kcal/mol

COC1=[C:1]([Cl:2])[CH:3](C)NCC1 → COC1=[CH:1][C:3](C)([Cl:2])NCC1 (rearrangement): broken C1–Cl2, C3–H4; formed C1–H4, Cl2–C3; reaction energy -14 ± 1 kcal/mol; activation energy 76 ± 2 kcal/mol

COC1=[C:1](Cl)[CH:2](C)[NH:3]CC1 → CO/C(CC/[N:3]=[CH:2]/C)=[CH:1]\Cl (rearrangement): broken C1–C2, N3–H4; formed C1–H4; reaction energy 15 ± 1 kcal/mol; activation energy 83 ± 1 kcal/mol

CC1NC[CH2:3][C:2]([O:1]C)=C1Cl → CC1NC[CH:3]=[C:2]=C1Cl.C[OH:1] (loss of methanol): broken O1–C2, C3–H4; formed O1–H4; reaction energy 55 ± 1 kcal/mol; activation energy 84 ± 1 kcal/mol

COC1=C(Cl)C(C)[NH:1][CH2:2][CH2:3]1 → CO/C(=C(\Cl)C(C)[N:1]=[CH2:2])[CH3:3] (rearrangement): broken N1–H4, C2–C3; formed C3–H4; reaction energy 18 ± 1 kcal/mol; activation energy 109 ± 1 kcal/mol


C1N[CH2:6][C:4]1([S:3][C:2]#[N:1])[NH2:5] → C1N[CH2:6][S:3][C:4]1=[NH:5].[NH+:1]#[C-:2] (fragmentation): broken C2–S3, C4–C6, N5–H7; formed N1–H7, S3–C6; reaction energy 9 ± 1 kcal/mol; activation energy 45 ± 1 kcal/mol

NC1(S[C:2]#[N:1])C[NH:3]C1 → NC12C[N:3](C1)[C:2](=[NH:1])S2 (rearrangement): broken N3–H4; formed N1–H4, C2–N3; reaction energy 6 ± 1 kcal/mol; activation energy 65 ± 1 kcal/mol

N#CS[C:1]1([NH2:2])CN[CH2:3]1 → N#CS[C:1](CN[CH3:3])=[NH:2] (rearrangement): broken C1–C3, N2–H4; formed C3–H4; reaction energy -7 ± 1 kcal/mol; activation energy 97 ± 1 kcal/mol